Loss of propene, calculated barrier (electronic energies, gas phase; closed-shell steps only)

(barrier; eV)
- CNC(=S)SC(C)C → C=CC.CNC(=S)S: 2.08 ± 0.02
- C=C(CC)N(C)CCC → C=CC.CC/C(C)=N\C: 2.46 ± 0.03
- C=C(CC)N(C)CCC → C=C(CC)NC.C=CC: 3.50 ± 0.03
- C=CCC(C)CCCON → C/C=C/CCON.C=CC: 2.55 ± 0.03
- C=CC/C=C/C=O → C#CC=O.C=CC: 3.05 ± 0.01
- C=C(N)C(=O)CCCC → C=C(N)C(=C)O.C=CC: 2.75 ± 0.03
- C#CC(N)(CC)CCC → C=C=C(N)CC.C=CC: 2.52 ± 0.03
- C=C(C)C(O)C(=C)C → C=C(C)C=O.C=CC: 3.44 ± 0.09
- C=C(C)S/C(O)=C(/C)S → C=CC.CC(=S)C(O)=S: 1.96 ± 0.09